Computed reactions, easiest found (gas phase, electronic energies; relative to separate molecules; products apart, ions in contact; closed-shell steps only; machine-learned potential)

product, reaction energy, barrier (kJ/mol)

O[C@H]1C[C@H](F)C1
F.OC1C=CC1	+78 ± 2	273 ± 2
CC(F)CC=O	-65 ± 2	278 ± 9
C=CF.C=CO	+87 ± 2	285 ± 9
C=CC[C]O.F	+223 ± 2	302 ± 2
FC1C=CC1.O	+76 ± 2	303 ± 2

C#CC(C)(P)/C=N/C
C=N[C@@H]1C(=C)[C@]1(C)P	+25 ± 2	220 ± 2
C=N[C@@H]1C(=C)[C@@]1(C)P	+22 ± 2	225 ± 2

C[C@@H]1NN[C@@]1(P)OO
CC([NH+]=N)C(=O)P.[OH-]	+16 ± 9	138 ± 9
CC1NNC1=O.OP	-317 ± 2	145 ± 9
CC1NNC1=P.OO	+54 ± 2	199 ± 2
CC1NN=C1P.OO	+42 ± 2	203 ± 2
C=CC(P)(NN)OO	-18 ± 2	286 ± 2

B/C=C1\N=CCO1
BC=C=NCC=O	+55 ± 2	228 ± 2
C=C[N+]12[BH2-]C1C2=O	+101 ± 2	250 ± 9
BCc1ncco1	-40 ± 2	323 ± 2
[BH2-]=CC1=[O+]C[C]N1	+114 ± 2	332 ± 2

BrCC#CCCBr
C=C=C(Br)CCBr	+2 ± 2	215 ± 9
Br.C=C=C=CCBr	+113 ± 2	234 ± 2
Br.C=CC#CCBr	+81 ± 2	250 ± 2
Br.BrC=C=C1CC1	+157 ± 2	294 ± 2
C=C=C(CBr)CBr	-10 ± 2	338 ± 9

ClC12C=C(CC1)SCCC2
C=CCC1(Cl)CCC(=S)C1	-37 ± 3	182 ± 3
Cl[C@@]12CCCS[C@H]3[C@@H](C1)[C@H]32	+36 ± 3	298 ± 9

C1C2=C1SSS2.CO/C=C/CO
CO/C=C/CO[C@@]12C[C@@H]1SSS2	-212 ± 4	103 ± 4

CC(=O)N1C=C1C
Cc1cnc(C)o1	-292 ± 2	62 ± 2
C=C=C/N=C(/C)O	-120 ± 2	74 ± 2
Cc1coc(C)n1	-289 ± 2	76 ± 2
C=C=O.CC1=NC1	+3 ± 2	175 ± 2

COC1C=C1[C]O
O[C@@H]1CO[C@H]2C=C12	-171 ± 2	128 ± 2
C#CCOC.[C-]#[O+]	-263 ± 1	136 ± 1
COC1CC1=C=O	-268 ± 1	156 ± 2
C=O.O[C]C1C=C1	+59 ± 1	207 ± 1

C/N=C(\N)CS.C=COC=C
C=CO[C@@H](C)[C@@](N)(CS)N=C	-56 ± 3	176 ± 3
C=CO[C@@H](C)[C@](N)(CS)N=C	-60 ± 3	178 ± 3
C=COCCN(C)C(=N)CS	-66 ± 3	213 ± 3
C=COCCN/C(CS)=N\C	-57 ± 3	276 ± 3

CNC(C)(C=N)SC
C/N=C(\C)C(N)SC	-17 ± 2	176 ± 2
C/N=C(\C)C=N.CS	+62 ± 2	178 ± 2

CP1=NC=1F.N#CC([SiH3])Br
CPN([C]F)[SiH2]C(Br)C#N	-113 ± 3	106 ± 3
CP1NC1(F)N=C=C([SiH3])Br	-28 ± 3	129 ± 3